[4+2] cycloaddition, calculated barrier and reaction energy (gas phase, electronic energies; relative to separate molecules; closed-shell steps only; from a machine-learned potential)

barrier, reaction energy in kcal/mol
CN(C)CN=S.Nc1cnccn1 → CN(C)CN1S[C@H]2C=N[C@@H]1C(N)=N2: 3.5 ± 2.2, -19.7 ± 2.2
CC1=C(N=S)N(C)O1.N=CC(Cl)CS → CN1O[C@]2(C)C1=NSN[C@@H]2[C@H](Cl)CS: 7.9 ± 2.2, -35.4 ± 2.2
FC(Cl)=C1CC1.Nc1ncoc1N → NC1=N[C@H]2O[C@]1(N)[C@@](F)(Cl)C21CC1: 14.3 ± 0.9, -37.9 ± 0.9
C=C=C(N)N=C.CC(C)=CSN → C=C1C(N)=NCC(C)(C)C1SN: 15.4 ± 0.9, -70.2 ± 0.8
C=C(Br)CCC.C=CC(=S)CN → CCCC1(Br)CC=C(CN)SC1: 18.4 ± 0.8, -42.5 ± 0.8
C=CC#CC.S=C1CC2SN12 → CC1=C=CCS[C@]12C[C@H]1SN12: 19.8 ± 0.8, -15.3 ± 0.8
C=CC#CC.S=C1CC2SN12 → CC1=C=CCS[C@]12C[C@@H]1SN12: 24.2 ± 0.8, -17.1 ± 0.8
C=C=CN.CC#C/C=C/N → C=C1[C@H](N)C(C)=C=C[C@@H]1N: 29.2 ± 0.7, -21.6 ± 0.7
CC1=CCBO1.S=C1C=NS1 → C[C@]12OBC[C@H]1SC1=CN2S1: 35.8 ± 0.8, 23.8 ± 0.8
C#CC#N.CCc1nc(=O)os1 → CCC12N=C=C=CN1C(=O)OS2: 39.6 ± 0.8, 37.5 ± 0.8
C#CC#N.CCc1nc(=O)os1 → CCC1=NC2(N=C=C=CO2)OS1: 53.6 ± 0.9, 52.2 ± 0.8
C#CC#N.CCc1nc(=O)os1 → CCC12N=C(OC=C1C#N)OS2: 59.0 ± 0.8, 35.7 ± 0.8